Calculated reactions, lowest barriers found (electronic energies, gas phase; reactants and products apart; from a machine-learned potential, ±4 kJ/mol)

CC(=O)OCC(=O)SCC1CC1
→ CC1(O)OC=C(SCC2CC2)O1: energy change +103 kJ/mol; activation energy 222 kJ/mol
→ C=C1CC1.CC(=O)OCC(O)=S: energy change +164 kJ/mol; activation energy 274 kJ/mol
→ C=C=O.O=C(CO)SCC1CC1: energy change +158 kJ/mol; activation energy 310 kJ/mol  (loss of ketene)

C=COC.CC(=O)Cc1ccc[nH]1
→ CO[C@H](C)[C@H]1C=CN=C1CC(C)=O: energy change -35 kJ/mol; activation energy 174 kJ/mol  (addition)
→ CO[C@H](C)[C@@H]1C=NC(CC(C)=O)=C1: energy change -25 kJ/mol; activation energy 181 kJ/mol  (addition)

NCc1ccc[nH]1.c1c[nH]cn1
→ NC[C@]12C=C[C@H](N1)[C@H]1NC=N[C@H]12: energy change +56 kJ/mol; activation energy 165 kJ/mol  ([4+2] cycloaddition)
→ NCC1=C[C@H]2[C@@H](N1)[C@@H]1N=C[C@H]2N1: energy change +65 kJ/mol; activation energy 165 kJ/mol  ([4+2] cycloaddition)